Lowest calculated barriers found (gas phase, no zero-point energy; products apart; machine-learned potential)

Reactions of C=CC(OC)OC(C)=O

| product | barrier (kcal/mol) | reaction energy (kcal/mol) | kind |
|---|---|---|---|
| C/C=C/OC(C)=O.C=O | 50.9 ± 0.4 | +12.7 ± 0.4 | loss of formaldehyde |
| C/C=C\OC(C)=O.C=O | 52.1 ± 0.4 | +12.3 ± 0.4 | loss of formaldehyde |
| C=C1OCCC(OC)O1 | 72.8 ± 0.4 | +15.8 ± 0.4 |  |
| COC(=O)CCC(C)=O | 76.6 ± 0.4 | -23.6 ± 0.4 |  |
| CO[C@@H]1C=C[C@@](C)(O)O1 | 85.8 ± 0.4 | +3.3 ± 0.4 |  |

Reactions of CNC1=C=NCCO1

| product | barrier (kcal/mol) | reaction energy (kcal/mol) | kind |
|---|---|---|---|
| C=C.CNC(=O)C#N | 19.6 ± 0.6 | -43.1 ± 0.6 | retro-[4+2] cycloaddition |
| [CH2-]/[NH+]=C1\C=NCCO1 | 20.6 ± 0.6 | -11.5 ± 0.6 | [1,4] hydrogen shift |
| C=NC#CNC.C=O | 40.5 ± 0.6 | +20.0 ± 0.6 | retro-[4+2] cycloaddition |

Reactions of C#C[C@@]1(C)C(C(=O)F)=C[C@@H]1C

| product | barrier (kcal/mol) | reaction energy (kcal/mol) | kind |
|---|---|---|---|
| C#C/C(C)=C(/C=C/C)C(=O)F | 30.4 ± 0.8 | -8.4 ± 0.8 | ring opening |
| CC1=C=COC(F)=C=CC1C | 59.2 ± 0.8 | +35.4 ± 0.8 | [3,3] sigmatropic shift |
| C#CC(=C)C(C)C=C=C(O)F | 68.0 ± 0.8 | +35.2 ± 0.8 |  |
| C=C1[C@]2(C)C(C)=C[C@]12C(=O)F | 69.5 ± 2.1 | +8.7 ± 0.8 |  |